[1,3] hydrogen shift: 25 computed examples (gas phase, no zero-point energy; closed-shell steps only)

(reaction energy, barrier; kJ/mol)
- C=NC(C)=C=C(C)S → C=N/C(C)=C/C(C)=S: -75 ± 2, 166 ± 2
- O=Cc1cc(S)no1 → O=Cc1cc(=S)[nH]o1: 40 ± 2, 173 ± 2
- C[Si](C)(C)CC(N)=O → C[Si](C)(C)CC(=N)O: 48 ± 2, 187 ± 2
- NC(=O)CC1CC1 → N=C(O)CC1CC1: 44 ± 2, 190 ± 2
- NC(=O)Cc1ccccc1 → N=C(O)Cc1ccccc1: 46 ± 3, 191 ± 3
- NC(=O)Cc1ccc(C(F)(F)F)cc1 → N=C(O)Cc1ccc(C(F)(F)F)cc1: 46 ± 4, 192 ± 4
- CC(=O)Nc1cc([SiH3])on1 → C/C(O)=N\c1cc([SiH3])on1: 45 ± 3, 194 ± 3
- NC(=O)CC(F)F → N=C(O)CC(F)F: 50 ± 2, 195 ± 2
- NC(=O)COc1ccccc1 → N=C(O)COc1ccccc1: 51 ± 3, 200 ± 3
- CC(=O)Nc1cc(C(N)=O)on1 → CC(=O)Nc1cc(C(=N)O)on1: 49 ± 4, 208 ± 4
- C=C(C)c1cc(C(N)=O)on1 → C=C(C)c1cc(C(=N)O)on1: 51 ± 3, 212 ± 3
- C[C@H](O)[C@@](O)(Cl)N/N=C(/N)O → C[C@H](O)[C@@](O)(Cl)N/N=C(/[NH3+])[O-]: 101 ± 3, 217 ± 3
- N#CP(Cl)/N=N/CC=N → N#CP(Cl)/N=N/C=C/N: -42 ± 3, 235 ± 3
- COC(=O)CC(N)=O → COC(=O)/C=C(\N)O: 48 ± 2, 238 ± 2
- C=C(O)C#CC(=O)CC=S → CC(=O)C#CC(=O)CC=S: -34 ± 3, 255 ± 3
- C=N[C@H](CC)[C@@H](CC)N=O → C=NC(CC)/C(CC)=N\O: -76 ± 3, 262 ± 3
- CC/N=C/C(S)C(C)=O → CC/N=C/C(S)=C(/C)O: -18 ± 3, 281 ± 3
- BOC/C=N/CN → BO/C=C/NCN: 13 ± 2, 285 ± 2
- CC1=N[SiH2]NO1 → C=C1N[SiH2]NO1: 63 ± 2, 304 ± 2
- COC(=O)c1cc(CC(=O)O)no1 → COC(=O)c1cc(C=C(O)O)no1: 54 ± 4, 307 ± 4
- C[C@@H]1[C@@H](C)CCC(=O)[C@H]1N → C[C@@H]1[C@@H](C)CC=C(O)[C@H]1N: 34 ± 3, 314 ± 3
- Nc1cc(O)no1 → [NH2+]=C1CC([O-])=NO1: 102 ± 2, 316 ± 2
- CN(C)c1cc(CC(=O)O)no1 → C[N+](C)=C1CC(/C=C(\[O-])O)=NO1: 123 ± 4, 335 ± 4
- OCc1cc(Br)no1 → O/C=C1\C=C(Br)[N-][OH+]1: 298 ± 3, 415 ± 2
- FC(F)c1cc(C(F)F)on1 → FC(F)=C1C=C(C(F)F)[N-][OH+]1: 348 ± 3, 456 ± 3